Computed reactions, easiest found (gas phase, no zero-point energy; reactants and products apart; closed-shell steps only; machine-learned potential)

# S=C1O[C@H]2C[SiH2][C@@H]1C2
* O=C(S)C1CC=C[SiH2]1, barrier 60 ± 1 kcal/mol; ΔE +1 ± 1 kcal/mol
* OC(=S)C1CC=C[SiH2]1, barrier 63 ± 1 kcal/mol; ΔE +3 ± 1 kcal/mol
* SC1=C2CC(C[SiH2]2)O1, barrier 66 ± 1 kcal/mol; ΔE +44 ± 1 kcal/mol  ([1,3] hydrogen shift)

# C=C(S)C(O)Br.C=C1CN(O)C1
* CC1(CC(=S)C(O)Br)CN(O)C1, barrier 22 ± 1 kcal/mol; ΔE -33 ± 1 kcal/mol  (addition)
* OC(Br)C(=S)CCC1CN(O)C1, barrier 25 ± 1 kcal/mol; ΔE -30 ± 1 kcal/mol  (addition)
* C[C@](S)(CC1=CN(O)C1)[C@H](O)Br, barrier 35 ± 1 kcal/mol; ΔE -26 ± 1 kcal/mol  (addition)

# C=C(CC)/C(OC)=C(/Cl)CO
* C=[O+][C-](C(=C)CC)C(Cl)CO, barrier 59 ± 1 kcal/mol; ΔE +39 ± 1 kcal/mol  ([1,4] hydrogen shift)
* CCC1=C(OC)[C@H](Cl)[C@H](O)C1, barrier 73 ± 1 kcal/mol; ΔE -24 ± 1 kcal/mol

# CC(=O)C1CCOC1
* C=C(O)C1CCOC1, barrier 69 ± 1 kcal/mol; ΔE +11 ± 1 kcal/mol  ([1,3] hydrogen shift)
* C/C(O)=C1/CCOC1, barrier 70 ± 1 kcal/mol; ΔE +9 ± 1 kcal/mol  ([1,3] hydrogen shift)
* C=C(CCO)C(C)=O, barrier 72 ± 1 kcal/mol; ΔE +6 ± 1 kcal/mol
* C1=CCOC1.CC=O, barrier 83 ± 1 kcal/mol; ΔE +29 ± 1 kcal/mol  (loss of acetaldehyde)
* C=CC(CO)C(C)=O, barrier 84 ± 1 kcal/mol; ΔE +7 ± 1 kcal/mol

# NC(CF)C1=CC1
* CC#CC(N)CF, barrier 58 ± 1 kcal/mol; ΔE -22 ± 1 kcal/mol
* C=C(N)C1=CC1.F, barrier 64 ± 1 kcal/mol; ΔE +3 ± 1 kcal/mol  (loss of hydrogen fluoride)
* CF.N=CC1=CC1, barrier 74 ± 2 kcal/mol; ΔE +20 ± 1 kcal/mol  (loss of fluoromethane)
* F/C=C/C1=CC1.N, barrier 74 ± 1 kcal/mol; ΔE +11 ± 1 kcal/mol  (loss of ammonia)
* CF.NC=C1C=C1, barrier 78 ± 2 kcal/mol; ΔE +33 ± 1 kcal/mol  (loss of fluoromethane)
* C#CC.N=CCF, barrier 79 ± 1 kcal/mol; ΔE +1 ± 1 kcal/mol

# CN1CC(=O)CO1
* C=NC.C=O.[C-]#[O+], barrier 40 ± 1 kcal/mol; ΔE 0 ± 1 kcal/mol
* C=NCC(=O)CO, barrier 54 ± 1 kcal/mol; ΔE -26 ± 1 kcal/mol
* C[NH+]1CC([O-])=CO1, barrier 60 ± 1 kcal/mol; ΔE +46 ± 1 kcal/mol  (hydrogen shift)
* C=NOCC(=C)O, barrier 68 ± 1 kcal/mol; ΔE +12 ± 1 kcal/mol
* C/N=C/C(=O)CO, barrier 70 ± 1 kcal/mol; ΔE -29 ± 1 kcal/mol
* C/N=C\C(=O)CO, barrier 75 ± 1 kcal/mol; ΔE -23 ± 1 kcal/mol
* CN1CC(O)=CO1, barrier 83 ± 1 kcal/mol; ΔE +15 ± 1 kcal/mol  ([1,3] hydrogen shift)
* CNC1OCC1=O, barrier 89 ± 1 kcal/mol; ΔE -15 ± 1 kcal/mol

# C/C=[O+]\C(C)=O
* C=COC(C)=[OH+], barrier 22 ± 1 kcal/mol; ΔE -2 ± 1 kcal/mol  ([1,5] hydrogen shift)
* CC1=[O+]CCO1, barrier 35 ± 1 kcal/mol; ΔE -19 ± 1 kcal/mol

# C=C(C)N(C)CN(C)/C=C/C
* C/C=C/N1CN(C)C(C)(C)C1, barrier 70 ± 1 kcal/mol; ΔE -16 ± 1 kcal/mol